Calculated reactions, lowest barriers found (gas phase, no zero-point energy; reactants and products apart; ±0.6 kcal/mol)

From C[C@@H](O)[C@@H](C)N(C)CO
* C=O.CN[C@H](C)[C@@H](C)O, energy change 17.9 kcal/mol; barrier 34.3 kcal/mol  (loss of formaldehyde)
* C/C=C(\C)N(C)CO.O, energy change 9.8 kcal/mol; barrier 74.6 kcal/mol  (loss of water)
* C=CC(C)O.CNCO, energy change 21.8 kcal/mol; barrier 75.0 kcal/mol
* C.CC(C=O)N(C)CO, energy change 13.6 kcal/mol; barrier 93.3 kcal/mol  (loss of methane)
* CC=O.CCN(C)CO, energy change 15.3 kcal/mol; barrier 98.5 kcal/mol  (loss of acetaldehyde)

---

From C1=N[C@H]2N[C@H]2N1.C=C=NC(N)S
* C#CN([C@@H]1N[C@@H]2N[C@@H]2N1)[C@H](N)S, energy change 9.5 kcal/mol; barrier 25.0 kcal/mol  (addition)
* C=C(N[C@H](N)S)N1C=N[C@@H]2N[C@@H]21, energy change -28.4 kcal/mol; barrier 50.0 kcal/mol  (addition)